[3,3] sigmatropic shift, calculated (gas phase, electronic energies; ±3 kJ/mol)

barrier, reaction energy in kJ/mol
CCC(N)=C=C=COC#N → C#C/C(N=C=O)=C(\N)CC: 96, -164
C=CCC(C=N)(CN)SC=C → C=CC/C(=C/NCC=S)CN: 142, 20
C=CCC(C=N)(CN)SC=C → C=CCN/C=C(\CN)SC=C: 209, 19
C#COC(Cl)(OC)C1=CN1 → CO/C(Cl)=C1\NC1C=C=O: 49, -291
CCCC(=S)C(=O)OC(=O)O → CCCC(=C=O)SOC(=O)O: 150, 73
C=C(O)CN=C=CS → C=C(O)CC(S)C#N: 103, -125